Computed reactant, transition state and product (gas phase, no zero-point energy; ±0.8 kcal/mol)

CN(C)C/C(O)=C/C(F)(F)F → CN(C)CC(=O)C=C(F)F.F (loss of hydrogen fluoride)

Reactant (Å):
C -0.11 -1.58 -0.03
C 0.81 -0.75 0.46
O 1.80 -1.05 1.33
C 0.90 0.69 0.06
C -0.26 -3.02 0.27
F -0.17 -3.79 -0.82
F -1.45 -3.30 0.83
F 0.68 -3.48 1.14
N -0.29 1.19 -0.59
C -1.32 1.49 0.39
C 0.00 2.36 -1.39
H -0.82 -1.18 -0.74
H 1.76 -1.98 1.55
H 1.16 1.27 0.96
H 1.74 0.78 -0.63
H -1.55 0.61 0.98
H -1.02 2.30 1.07
H -2.23 1.80 -0.13
H -0.90 2.70 -1.88
H 0.40 3.19 -0.79
H 0.74 2.11 -2.15

Transition state (Å), 36.0 kcal/mol above it:
C -0.29 -1.60 -0.23
C 0.76 -0.81 0.25
O 1.59 -1.27 1.11
C 0.93 0.62 -0.17
C -0.24 -2.96 -0.02
F 0.80 -3.69 -0.33
F -1.31 -3.68 -0.03
F 0.30 -3.06 1.85
N -0.32 1.24 -0.55
C -1.11 1.56 0.63
C -0.09 2.44 -1.34
H -1.19 -1.16 -0.61
H 1.08 -2.20 1.57
H 1.45 1.15 0.64
H 1.59 0.61 -1.04
H -1.29 0.65 1.21
H -0.60 2.29 1.28
H -2.07 1.97 0.33
H -1.04 2.88 -1.62
H 0.49 3.20 -0.78
H 0.46 2.19 -2.24

Product (Å), at 11.9 kcal/mol:
C -0.31 -1.60 -0.47
C 0.76 -0.81 0.14
O 1.55 -1.23 0.96
C 0.88 0.62 -0.35
C -0.37 -2.93 -0.39
F 0.47 -3.70 0.22
F -1.31 -3.63 -0.96
F 1.09 -2.93 2.94
N -0.40 1.25 -0.57
C -1.07 1.48 0.71
C -0.25 2.51 -1.29
H -1.06 -1.09 -1.05
H 1.33 -2.41 2.21
H 1.52 1.16 0.37
H 1.42 0.58 -1.30
H -1.21 0.54 1.23
H -0.49 2.15 1.36
H -2.05 1.93 0.53
H -1.22 2.95 -1.45
H 0.38 3.23 -0.73
H 0.22 2.32 -2.25

Changing bonds at start, saddle and product (Å; atoms numbered as listed): O3–H13 0.96, 1.16, 1.73; C5–F8 1.36, 1.94, 3.63; F8–H13 1.90, 1.19, 0.93